Addition: 15 computed examples (electronic energies, gas phase; relative to separate molecules; closed-shell steps only; machine-learned potential)

barrier, reaction energy in kcal/mol
- C=P.COc1ccc(CS(=O)(=O)Cl)cc1 → COC1=CC(PC)/C(=C\S(=O)(=O)Cl)C=C1: 27.5 ± 1.1, 0.0 ± 1.1
- C=P.N#CCS(=O)(=O)Cl → C=PO[SH](=O)(Cl)CC#N: 53.2 ± 0.6, 20.4 ± 0.6
- C#N.CS(=O)(=O)Cl → CS(=O)(O)(Cl)C#N: 57.1 ± 0.5, 47.0 ± 0.5
- CCO.Nc1ccc(CS(=O)(=O)Cl)cc1 → CCO[C@H]1C=C(N)C=C[C@@H]1CS(=O)(=O)Cl: 62.2 ± 1.1, 20.0 ± 1.1
- C=COC.O=S(=O)(Cl)CC(F)F → COC(C)OS(=O)(Cl)=CC(F)F: 36.1 ± 0.8, 19.2 ± 0.8
- C#CCS(=O)(=O)Cl.C1=CCC=C1 → C#CC=S(=O)(Cl)OC1CC=CC1: 50.3 ± 0.8, 25.2 ± 0.8
- C=P.N#CCS(=O)(=O)Cl → CPN=C=CS(=O)(=O)Cl: 23.1 ± 0.6, -17.8 ± 0.6
- O=S(=O)(Cl)C[SiH3].O=[O+][O-] → O=S(=O)(Cl)C[SiH2]OOO: 16.9 ± 0.7, -79.1 ± 0.6
- C=C/C=C/OC.O=S(=O)(Cl)CC(F)F → C=CC(COC)OS(=O)(Cl)=CC(F)F: 60.0 ± 1.0, 34.2 ± 1.0
- O=S(=O)(Cl)CS.c1cc[nH]c1 → O=S(=O)(Cl)CSC1C=CCN1: 27.1 ± 0.8, 1.4 ± 0.8
- CC(=O)CCS(=O)(=O)Cl.F → CC(=O)CCS(=O)(O)(F)Cl: 35.5 ± 0.7, 31.3 ± 0.7
- C=[O+][O-].CCS(=O)(=O)Cl → CC=S(=O)(Cl)OCOO: 15.0 ± 0.6, 0.7 ± 0.6
- CC(=O)CS(=O)(=O)Cl.Cl → CC(O)(Cl)CS(=O)(=O)Cl: 27.3 ± 0.6, -7.4 ± 0.6
- CC(=O)OCS(=O)(=O)Cl.O=[O+][O-] → O=C(COOO)OCS(=O)(=O)Cl: 31.1 ± 2.2, -36.8 ± 0.8
- CS.O=S(=O)(Cl)Cc1ccc(Cl)cc1 → CSC1(Cl)C=CC(CS(=O)(=O)Cl)=CC1: 59.6 ± 2.2, 10.1 ± 1.0